Calculated reaction path (electronic energies, gas phase; ±2 kJ/mol)

CCC(C)(C)/C([SiH3])=C/O → CCC(C)(C)C([SiH3])C=O ([1,3] hydrogen shift)

25
reactant, positions in Å
C 0.399 -0.223 2.330
C 0.868 -0.864 1.033
C -0.110 -0.737 -0.150
C -1.418 -1.447 0.194
C 0.510 -1.461 -1.353
C -0.310 0.740 -0.502
Si 1.180 1.829 -0.729
C -1.546 1.247 -0.639
O -1.900 2.515 -0.973
H 1.175 -0.286 3.092
H 0.156 0.830 2.183
H -0.488 -0.719 2.721
H 1.061 -1.927 1.196
H 1.830 -0.430 0.741
H -1.201 -2.470 0.503
H -1.955 -0.956 1.003
H -2.077 -1.498 -0.674
H 1.480 -1.040 -1.618
H 0.655 -2.518 -1.120
H -0.142 -1.386 -2.222
H 2.159 1.259 -1.674
H 1.874 2.103 0.545
H 0.755 3.141 -1.279
H -2.438 0.655 -0.484
H -1.108 3.032 -1.151

25
transition state, 233 kJ/mol above the reactant
C 0.352 -0.374 2.274
C 0.853 -0.906 0.939
C -0.094 -0.683 -0.252
C -1.420 -1.406 -0.006
C 0.552 -1.295 -1.498
C -0.346 0.810 -0.538
Si 1.115 1.972 -0.480
C -1.573 1.438 -0.228
O -1.921 2.273 -1.132
H 1.116 -0.487 3.043
H 0.106 0.686 2.209
H -0.535 -0.908 2.612
H 1.042 -1.981 1.023
H 1.820 -0.451 0.708
H -1.241 -2.471 0.144
H -1.941 -1.031 0.875
H -2.082 -1.291 -0.867
H 1.506 -0.818 -1.725
H 0.733 -2.360 -1.339
H -0.100 -1.179 -2.363
H 2.160 1.502 -1.412
H 1.738 2.039 0.863
H 0.681 3.327 -0.860
H -2.228 1.292 0.628
H -0.886 1.693 -1.650

25
product, -15 kJ/mol relative to the reactant
C 0.229 -0.346 2.247
C 0.764 -0.850 0.912
C -0.109 -0.639 -0.338
C -1.442 -1.376 -0.195
C 0.641 -1.262 -1.518
C -0.376 0.853 -0.682
Si 1.112 2.022 -0.542
C -1.507 1.501 0.067
O -2.262 2.306 -0.429
H 0.896 -0.653 3.052
H 0.165 0.739 2.280
H -0.756 -0.754 2.467
H 0.945 -1.926 0.992
H 1.747 -0.402 0.729
H -1.269 -2.441 -0.031
H -2.040 -1.005 0.637
H -2.035 -1.266 -1.105
H 1.605 -0.781 -1.679
H 0.821 -2.321 -1.332
H 0.059 -1.174 -2.436
H 2.296 1.431 -1.193
H 1.435 2.291 0.874
H 0.765 3.291 -1.204
H -1.614 1.234 1.132
H -0.664 0.917 -1.736

Bond lengths, start to saddle to product (Å; atoms in order): O9–H25 0.96, 1.29, 2.49; C6–H25 2.51, 1.52, 1.10


BrC1=CC1.C=[O+]C → C=C(Br)C/C=[O+]/C

15
reactant, positions in Å
C 2.141 1.533 -0.557
C 1.255 0.899 -1.247
C 2.637 0.639 -1.711
Br -0.555 0.561 -1.540
H 2.452 2.215 0.210
H 3.115 -0.302 -1.471
H 2.986 1.124 -2.615
C -0.975 0.215 1.068
O -0.953 -1.012 1.311
C -2.183 -1.800 1.209
H -1.916 0.740 0.937
H -0.035 0.740 1.184
H -3.036 -1.130 1.143
H -2.212 -2.411 2.102
H -2.072 -2.409 0.319

15
transition state, 159 kJ/mol above the reactant
C 1.320 1.012 -0.654
C 1.376 0.321 -1.846
C 2.661 0.024 -2.230
Br -0.101 -0.620 -2.511
H 2.140 1.708 -0.477
H 2.908 -0.917 -2.707
H 3.463 0.704 -1.972
C -0.907 0.587 1.013
O -1.092 -0.629 1.288
C -2.240 -1.084 2.074
H -1.685 1.254 1.421
H 0.261 0.838 0.212
H -2.846 -0.224 2.346
H -1.832 -1.586 2.943
H -2.780 -1.780 1.443

15
product, -260 kJ/mol relative to the reactant
C 0.333 1.106 -0.573
C 0.767 0.025 -1.511
C 2.029 -0.340 -1.699
Br -0.657 -0.770 -2.460
H 1.193 1.638 -0.142
H 2.293 -1.112 -2.406
H 2.824 0.144 -1.149
C -0.461 0.655 0.579
O -0.561 -0.558 0.847
C -1.350 -1.023 1.998
H -0.963 1.377 1.225
H -0.260 1.880 -1.073
H -1.831 -0.174 2.471
H -0.643 -1.517 2.652
H -2.064 -1.725 1.584

Bond lengths, start to saddle to product (Å; atoms in order): C1–C3 1.54, 2.29, 2.50; C8–H12 1.08, 1.44, 2.07; C1–C8 3.75, 2.81, 1.47; C1–H12 2.90, 1.38, 1.10